Lowest calculated barriers found (gas phase, electronic energies; products apart; closed-shell steps only; machine-learned potential)

reaction, barrier, reaction energy (kcal/mol)
O=C(O)CCBCc1ccccc1 -> CCBCc1ccccc1.O=C=O | 76.2 ± 0.9 | -4.0 ± 0.9
BCC(=O)OC -> B/C=C(\O)OC | 49.6 ± 0.5 | 10.1 ± 0.4
BCC(=O)OC -> BC=C=O.CO | 57.6 ± 0.4 | 22.0 ± 0.4
BCC(=O)OC -> BC[C]O.C=O | 106.1 ± 0.4 | 85.4 ± 0.4
C=C(C)CBBr -> CC1(C)CB1Br | 33.2 ± 0.4 | 14.4 ± 0.4
C=C(C)CBBr -> C=C(C)B(C)Br | 57.7 ± 0.4 | -13.2 ± 0.4
BCCC#N -> BC#N.C=C | 30.8 ± 0.4 | 21.5 ± 0.4
BCCC#N -> BN=C1CC1 | 37.0 ± 0.4 | 12.2 ± 0.4
BCCC#N -> B1CCC=N1 | 67.2 ± 0.4 | -18.8 ± 0.3
BCCC#N -> B=C.C=C=N | 83.8 ± 0.4 | 62.3 ± 0.3
BCCC#N -> BC1CC1=N | 86.3 ± 0.4 | 32.5 ± 0.3
BC[Si](C)(C)C -> CBC[SiH](C)C | 34.4 ± 0.5 | -1.1 ± 0.4
BC[Si](C)(C)C -> BC=[Si](C)C.C | 72.1 ± 0.4 | 39.5 ± 0.4
COCBc1ccc(N)cc1 -> COCBC1=CCC(=N)C=C1 | 83.0 ± 0.8 | 29.8 ± 0.8
CC(C)(C)CBBr -> C=C(C)C.CBBr | 42.2 ± 0.5 | 20.6 ± 0.5
CC(C)(C)CBBr -> CB(Br)C(C)(C)C | 56.1 ± 0.5 | -9.2 ± 0.5
CC(C)(C)CBBr -> Br.CC1(C)CBC1 | 57.5 ± 0.5 | 50.5 ± 0.5
CC(C)(C)CBBr -> B=CC(C)(C)C.Br | 68.5 ± 0.5 | 68.7 ± 0.5
CC(C)(C)CBBr -> C.CC(C)=CBBr | 87.0 ± 0.5 | 17.2 ± 0.5
CC(=O)NCBN -> C/C(O)=N\CBN | 47.6 ± 0.5 | 12.4 ± 0.5
CC(=O)NCBN -> CC1(O)NBCN1 | 52.3 ± 0.5 | 11.3 ± 0.5
CC(=O)NCBN -> CC(=O)NBCN | 57.2 ± 0.5 | 9.9 ± 0.5
CC(=O)NCBN -> C=C(O)NCBN | 67.6 ± 0.5 | 24.2 ± 0.5
CC(=O)NCBN -> C.NBCN=C=O | 85.5 ± 0.5 | 14.6 ± 0.5
CC(=O)NCBN -> C.O=C1NBCN1 | 102.8 ± 0.5 | -0.5 ± 0.5
NBCOc1ccccc1 -> NB1COC2=CCC=CC12 | 80.6 ± 0.7 | 14.5 ± 0.7
NBCOc1ccccc1 -> B=N.COc1ccccc1 | 88.0 ± 0.7 | 35.2 ± 0.7
NBCOc1ccccc1 -> B1CO[C@H]2C=CC=C[C@@H]2N1 | 105.1 ± 0.7 | 27.0 ± 0.7
CC#CBCOc1ccccc1 -> CC#CB1COC2=CC=CCC12 | 50.6 ± 0.8 | 5.9 ± 0.9
CCCBCC#N -> C=C=NBCCC | 26.6 ± 0.5 | 0.6 ± 0.5
CCCBCC#N -> CCCB(C)C#N | 54.4 ± 0.5 | -16.5 ± 0.5
CCCBCC#N -> CCC1BCC1=N | 68.5 ± 0.5 | 25.6 ± 0.5
CCCBCC#N -> CCCBC=C=N | 77.1 ± 0.5 | 13.9 ± 0.5
COCCBBr -> C=CBBr.CO | 47.9 ± 0.4 | 13.9 ± 0.4